[R]COC(=O)OC with hydrogen sulfide: calculated barriers for 10 substituents R (electronic energies, gas phase; reactants and products apart; lowest routes found; machine-learned potential)

R = carboxy: COC(=O)OCC(=O)O.S → CO.O=C(O)COC(=O)S

R,barrier / kJ/mol,reaction energy / kJ/mol
silyl,200 ± 2,35 ± 2
propargyl,203 ± 3,37 ± 3
carboxy,207 ± 3,40 ± 3
hydroxy,204 ± 3,37 ± 2
chloromethyl,202 ± 3,38 ± 3
trifluoromethoxy,212 ± 4,38 ± 4
4-methylphenyl,204 ± 4,37 ± 4
methyl,199 ± 2,35 ± 2
H,201 ± 2,34 ± 2
isopropyl,202 ± 3,36 ± 3